Lowest calculated barriers found (gas phase, no zero-point energy; products apart)

reactant: O=CC(=O)/C=C\CO
product: O=C/C(O)=C/C=C/O
barrier: 122 ± 1 kJ/mol
reaction energy: -38 ± 1 kJ/mol

reactant: O=CC(=O)/C=C\CO
product: O=C/C(O)=C/C=C\O
barrier: 138 ± 1 kJ/mol
reaction energy: -41 ± 1 kJ/mol

reactant: O=CC(=O)/C=C\CO
product: O=CC/C=C(\O)C=O
barrier: 138 ± 1 kJ/mol
reaction energy: -32 ± 1 kJ/mol

reactant: O=CC(=O)/C=C\CO
product: C=CC(=O)C=O.C=O
barrier: 409 ± 1 kJ/mol
reaction energy: +83 ± 1 kJ/mol

reactant: O=C/C=C/C(O)C(F)F
product: O[C@H](C(F)F)[C@H]1C=CO1
barrier: 219 ± 3 kJ/mol
reaction energy: +102 ± 3 kJ/mol

reactant: O=C/C=C/C(O)C(F)F
product: O/C=C\[C@H]1O[C@H]1C(F)F
barrier: 230 ± 3 kJ/mol
reaction energy: +68 ± 3 kJ/mol

reactant: O=C/C=C/C(O)C(F)F
product: O=CC[C@H]1O[C@@H]1C(F)F
barrier: 289 ± 3 kJ/mol
reaction energy: +55 ± 3 kJ/mol

reactant: O=C/C=C/C(O)C(F)F
product: O/C=C\C=C(\O)C(F)F
barrier: 291 ± 3 kJ/mol
reaction energy: +18 ± 3 kJ/mol

reactant: O=C/C=C/C(O)C(F)F
product: O/C=C\[C@H]1[C@H](O)C1(F)F
barrier: 303 ± 3 kJ/mol
reaction energy: +100 ± 3 kJ/mol

reactant: O=C/C=C/C(O)C(F)F
product: O=CC[C@H]1O[C@H]1C(F)F
barrier: 303 ± 3 kJ/mol
reaction energy: +60 ± 3 kJ/mol

reactant: O=C/C=C/C(O)C(F)F
product: OC=C=CC(O)C(F)F
barrier: 313 ± 3 kJ/mol
reaction energy: +95 ± 3 kJ/mol

reactant: O=C/C=C/C(O)C(F)F
product: O/C=C\[C@H]1[C@@H](O)C1(F)F
barrier: 315 ± 3 kJ/mol
reaction energy: +93 ± 3 kJ/mol

reactant: O=C/C=C/C(O)C(F)F
product: O.O=CC=C=CC(F)F
barrier: 328 ± 3 kJ/mol
reaction energy: +103 ± 3 kJ/mol

reactant: O=C/C=C/C(O)C(F)F
product: C=CC=O.O=CC(F)F
barrier: 393 ± 3 kJ/mol
reaction energy: +87 ± 3 kJ/mol

reactant: O=C/C=C/C(O)C(F)F
product: O.O=C=C/C=C\C(F)F
barrier: 415 ± 3 kJ/mol
reaction energy: +48 ± 3 kJ/mol

reactant: C=CCC(O)/C=C/C(=O)C(C)(C)C
product: C=CCC(/C=C/O)C(=O)C(C)(C)C
barrier: 188 ± 2 kJ/mol
reaction energy: +4 ± 2 kJ/mol